Loss of ammonia, calculated reaction energy (gas phase, electronic energies; products apart; closed-shell steps only; from a machine-learned potential, ±0.7 kcal/mol)

(reaction energy; kcal/mol)
CC(=S)CC(N)(O)CN | CC(=S)CC(=O)CN.N | 11.3
N/C(=C\P)SC(N)O | N.N/C(=C\P)SC=O | 6.8
C=CC=C=C(C)C(N)O | C=CC=C=C(C)C=O.N | 6.2
CCC1=CCCSC1N | CCC1=CSCC=C1.N | 11.3
CN[C@@]1(N)C[C@]1(C)C(=O)Br | C/N=C1/CC1(C)C(=O)Br.N | 24.4
CC(N)(Cl)C1=CN1 | C/C(Cl)=C1C=N/1.N | -1.8
CCCC(=N)C(Br)C(N)=O | CCCC1=NC(=O)C1Br.N | 34.4
NC/C=C(\O)C(CN)CO | C=C(CO)/C(O)=C/CN.N | 18.0
C[C@@H](F)C[C@@H](N)O | CC(F)/C=C/O.N | 19.8
C=C1SO[C@@H](N)C[C@H]1SCN | C=C1SOC=CC1SCN.N | 22.7
C[C@@]1(F)CNC[C@H]1C(N)=O | CC1(F)CNCC1=C=O.N | 39.2
C[C@@H](NN)[C@@H](CN)SCS | CC(=N)C(CN)SCS.N | -16.3